Computed barriers for different R in [R]c1cnco1 (gas phase, no zero-point energy; closed-shell steps only; lowest routes found; from a machine-learned potential)

R = silyl: [SiH3]c1cnco1 → O=CN=C=C[SiH3]

barrier, reaction energy (kJ/mol)
hydroxymethyl: 348 ± 2, 115 ± 2
methyl: 361 ± 2, 126 ± 2
dimethylamino: 319 ± 2, 138 ± 2
cyanomethyl: 371 ± 2, 119 ± 2
cyclopropyl: 334 ± 2, 123 ± 2
trifluoromethoxy: 361 ± 3, 135 ± 3
cyano: 369 ± 2, 105 ± 2
vinyl: 360 ± 2, 125 ± 2
methoxymethyl: 345 ± 2, 115 ± 2
isopropenyl: 359 ± 2, 119 ± 2
chloromethyl: 360 ± 2, 117 ± 2
silyl: 331 ± 2, 92 ± 2
ethynyl: 349 ± 2, 115 ± 2
cyclobutyl: 354 ± 3, 123 ± 3
carbamoyl: 359 ± 2, 108 ± 2
ethyl: 356 ± 2, 122 ± 2
amino: 323 ± 2, 142 ± 2
dimethylphosphino: 315 ± 2, 102 ± 2
H: 369 ± 1, 107 ± 2
dihydroxyboryl: 329 ± 2, 89 ± 2
trimethylsilyl: 318 ± 3, 89 ± 3
trifluoromethyl: 389 ± 3, 102 ± 3
methoxy: 357 ± 2, 144 ± 2
methylthio: 313 ± 2, 116 ± 2
chloro: 369 ± 2, 124 ± 2
methylsulfonyl: 362 ± 3, 89 ± 3
difluoromethyl: 371 ± 2, 105 ± 2
formyl: 359 ± 2, 100 ± 2
methoxycarbonyl: 366 ± 3, 100 ± 3
4-pyridyl: 367 ± 3, 116 ± 3
fluoromethyl: 356 ± 2, 115 ± 2
tert-butyl: 356 ± 3, 120 ± 3
bromo: 361 ± 2, 115 ± 2